Lowest calculated barriers found (electronic energies, gas phase; products apart; closed-shell steps only; machine-learned potential)

{"reactant": "CC(=O)CC(C=O)CC(C)C", "reactions_kcal_mol": [{"product": "C=C(O)CC(C=O)CC(C)C", "barrier": 71.0, "reaction_energy": 11.6, "error": 0.5, "type": "[1,3] hydrogen shift"}, {"product": "CC(=O)CC=C=O.CC(C)C", "barrier": 86.6, "reaction_energy": 22.5, "error": 0.4}, {"product": "C=C=O.CC(C)CC(C)C=O", "barrier": 93.2, "reaction_energy": 28.5, "error": 0.4, "type": "loss of ketene"}]}


{"reactant": "CC#CCC(C=O)[Si](C)(C)C", "reactions_kcal_mol": [{"product": "C=C=C(C)O/C=C/[Si](C)(C)C", "barrier": 49.7, "reaction_energy": 17.1, "error": 0.8, "type": "[3,3] sigmatropic shift"}, {"product": "C=O.CC#C/C=C/[Si](C)(C)C", "barrier": 74.9, "reaction_energy": 30.5, "error": 0.8, "type": "loss of formaldehyde"}, {"product": "CC#C/C=C/C=O.C[SiH](C)C", "barrier": 79.6, "reaction_energy": 27.8, "error": 0.8}, {"product": "CC1=CCC([Si](C)(C)C)=CO1", "barrier": 83.9, "reaction_energy": -22.4, "error": 0.8}]}


{"reactant": "O=CC(CO)CC(F)F", "reactions_kcal_mol": [{"product": "C=O.O/C=C\\CC(F)F", "barrier": 41.8, "reaction_energy": 27.1, "error": 0.6, "type": "loss of formaldehyde"}, {"product": "O[C@@H]1OC[C@@H]1CC(F)F", "barrier": 53.5, "reaction_energy": 12.0, "error": 0.6}, {"product": "C=C(C=O)CC(F)F.O", "barrier": 61.6, "reaction_energy": 8.2, "error": 0.6, "type": "loss of water"}, {"product": "F.O=CC(/C=C\\F)CO", "barrier": 71.5, "reaction_energy": 24.0, "error": 0.6, "type": "loss of hydrogen fluoride"}, {"product": "O/C=C(\\CO)CC(F)F", "barrier": 72.4, "reaction_energy": 8.3, "error": 0.6, "type": "[1,3] hydrogen shift"}, {"product": "C=O.O/C=C/CC(F)F", "barrier": 72.9, "reaction_energy": 27.9, "error": 0.6, "type": "loss of formaldehyde"}, {"product": "C=C(F)F.O/C=C/CO", "barrier": 78.8, "reaction_energy": 38.6, "error": 0.6}, {"product": "C=O.O=CCCC(F)F", "barrier": 96.3, "reaction_energy": 19.4, "error": 0.6, "type": "loss of formaldehyde"}]}


{"reactant": "O=CC(CCl)c1ccc(F)cc1", "reactions_kcal_mol": [{"product": "C=C(C=O)c1ccc(F)cc1.Cl", "barrier": 59.2, "reaction_energy": 13.3, "error": 0.8, "type": "loss of hydrogen chloride"}]}


{"reactant": "O=CCCCC(=O)O", "reactions_kcal_mol": [{"product": "OC1=CCCC(O)O1", "barrier": 44.8, "reaction_energy": 17.4, "error": 0.3}, {"product": "OC1(O)CCC=CO1", "barrier": 46.7, "reaction_energy": 12.3, "error": 0.4}, {"product": "C=C(O)O.C=CC=O", "barrier": 62.5, "reaction_energy": 49.3, "error": 0.3}, {"product": "O=C(O)CC/C=C/O", "barrier": 72.6, "reaction_energy": 10.1, "error": 0.3, "type": "[1,3] hydrogen shift"}, {"product": "O=C(O)CC/C=C\\O", "barrier": 74.6, "reaction_energy": 5.0, "error": 0.3, "type": "[1,3] hydrogen shift"}, {"product": "O=CCCC=C(O)O", "barrier": 75.8, "reaction_energy": 26.4, "error": 0.3, "type": "[1,3] hydrogen shift"}, {"product": "CCCC=O.O=C=O", "barrier": 78.0, "reaction_energy": -3.8, "error": 0.3, "type": "loss of carbon dioxide"}, {"product": "O.O=C=CCCC=O", "barrier": 79.0, "reaction_energy": 38.8, "error": 0.3, "type": "loss of water"}, {"product": "O=C(O)[C@@H]1CC[C@@H]1O", "barrier": 91.7, "reaction_energy": 13.4, "error": 0.3}]}


{"reactant": "O=C[C@@H](CF)[C@H]1CO1", "reactions_kcal_mol": [{"product": "O=CCO/C=C/CF", "barrier": 49.8, "reaction_energy": -4.3, "error": 0.6}, {"product": "O=C/C(=C\\CO)CF", "barrier": 52.8, "reaction_energy": -12.5, "error": 0.6}, {"product": "O=COC/C=C\\CF", "barrier": 53.9, "reaction_energy": -21.6, "error": 0.6}, {"product": "C=C(C=O)C1CO1.F", "barrier": 58.0, "reaction_energy": 6.8, "error": 0.6, "type": "loss of hydrogen fluoride"}, {"product": "O=CCC(C=O)CF", "barrier": 63.6, "reaction_energy": -23.0, "error": 2.1}, {"product": "O=C/C=C/COCF", "barrier": 88.4, "reaction_energy": -12.2, "error": 0.6}]}


{"reactant": "C=C(C)CC(C=O)CC", "reactions_kcal_mol": [{"product": "CC[C@@H]1C[C@@H](C)CC1=O", "barrier": 61.0, "reaction_energy": -21.9, "error": 0.4}, {"product": "CCC1=COC(C)(C)C1", "barrier": 62.4, "reaction_energy": -7.4, "error": 0.4}, {"product": "CCC1=COCC(C)C1", "barrier": 66.7, "reaction_energy": -5.2, "error": 0.4}, {"product": "CCC1C=C(C)COC1", "barrier": 69.4, "reaction_energy": -1.5, "error": 0.4}, {"product": "C=C(C)C.CCC=C=O", "barrier": 72.7, "reaction_energy": 22.3, "error": 0.5}]}


{"reactant": "C#CCC(C=O)CC#C", "reactions_kcal_mol": [{"product": "C#CCC=C=O.C=C=C", "barrier": 71.0, "reaction_energy": 24.9, "error": 0.4}, {"product": "C#CCC1C=C=COC1", "barrier": 73.6, "reaction_energy": 24.4, "error": 0.4}, {"product": "C#C/C=C/CC#C.C=O", "barrier": 77.6, "reaction_energy": 28.9, "error": 0.4, "type": "loss of formaldehyde"}, {"product": "C#CC[C@@H]1C=C=C[C@@H]1O", "barrier": 83.7, "reaction_energy": 41.7, "error": 2.0}, {"product": "C#CCC1=COC=CC1", "barrier": 86.1, "reaction_energy": -21.3, "error": 0.4}]}


{"reactant": "Cc1ccc(CC(C=O)C=O)cc1", "reactions_kcal_mol": [{"product": "CC1=C[C@@H]2C3=C[C@H]1O[C@H]2[C@@H](C=O)C3", "barrier": 55.4, "reaction_energy": 43.7, "error": 0.6}, {"product": "C=C1C=CC(C)=CC1O/C=C/C=O", "barrier": 56.3, "reaction_energy": 40.4, "error": 0.5, "type": "[3,3] sigmatropic shift"}, {"product": "CC1=CCC2(C=C1)CC(C=O)=CO2", "barrier": 62.5, "reaction_energy": 20.3, "error": 0.6}, {"product": "CC1=C[C@@H]2C(=C[C@H](C=O)[C@@H]2O)C=C1", "barrier": 70.1, "reaction_energy": 18.5, "error": 0.6}, {"product": "CC1=C[C@@H]2O[C@H]3[C@@H](C=O)CC2=C[C@@H]13", "barrier": 80.6, "reaction_energy": 73.1, "error": 0.6}]}


{"reactant": "CC(=O)OC(C=O)C[SiH3]", "reactions_kcal_mol": [{"product": "C[C@@H]1O[C@H]2O[SiH2]C[C@H]2O1", "barrier": 35.5, "reaction_energy": -27.4, "error": 0.7}, {"product": "C[C@@H]1O[SiH2]C[C@@H](C=O)O1", "barrier": 43.5, "reaction_energy": -19.0, "error": 0.6}, {"product": "CC1(O)OC=C(C[SiH3])O1", "barrier": 46.3, "reaction_energy": 11.2, "error": 0.6}, {"product": "CC(=O)OC1CO[SiH2]C1", "barrier": 46.7, "reaction_energy": -36.9, "error": 0.6}, {"product": "CC(=O)O.O=C/C=C\\[SiH3]", "barrier": 49.9, "reaction_energy": 12.9, "error": 0.6, "type": "loss of acetic acid"}, {"product": "CC(=O)O/C(=C/O)C[SiH3]", "barrier": 75.7, "reaction_energy": 9.4, "error": 0.6, "type": "[1,3] hydrogen shift"}]}


{"reactant": "O=CC(CBr)C1CC1", "reactions_kcal_mol": [{"product": "Br.C=C(C=O)C1CC1", "barrier": 55.7, "reaction_energy": 15.6, "error": 0.6, "type": "loss of hydrogen bromide"}, {"product": "O=C[C@@H]1CC[C@H]1CBr", "barrier": 70.8, "reaction_energy": -5.3, "error": 2.1}, {"product": "C=C(C)C(C=O)CBr", "barrier": 74.5, "reaction_energy": -8.8, "error": 2.1}, {"product": "C1=CC1.O/C=C\\CBr", "barrier": 75.6, "reaction_energy": 58.0, "error": 0.6}, {"product": "Br/C=C/C1CC1.C=O", "barrier": 82.0, "reaction_energy": 31.0, "error": 0.6, "type": "loss of formaldehyde"}, {"product": "BrCC=C1CC1.C=O", "barrier": 86.6, "reaction_energy": 39.6, "error": 0.6, "type": "loss of formaldehyde"}, {"product": "O[C@@H]1[C@H](CBr)[C@H]2C[C@@H]12", "barrier": 93.1, "reaction_energy": 12.7, "error": 0.6}]}


{"reactant": "O=CCCCc1ccccc1", "reactions_kcal_mol": [{"product": "C=CO.C=Cc1ccccc1", "barrier": 61.7, "reaction_energy": 30.9, "error": 0.5}, {"product": "C1=C[C@@H]2O[C@H]3CCCC2=C[C@@H]13", "barrier": 65.0, "reaction_energy": 53.3, "error": 0.5}, {"product": "C1=C[C@@H]2CCC=CO[C@H]2C=C1", "barrier": 66.2, "reaction_energy": 35.4, "error": 0.5}, {"product": "C=CCc1ccccc1.C=O", "barrier": 74.7, "reaction_energy": 32.0, "error": 0.5, "type": "loss of formaldehyde"}, {"product": "O=C[C@@H]1CCC2=CCC=C[C@@H]21", "barrier": 85.1, "reaction_energy": 20.0, "error": 0.5}, {"product": "O=CCCCC1=C=CC=CC1", "barrier": 109.9, "reaction_energy": 75.7, "error": 0.5, "type": "[1,5] hydrogen shift"}]}